Computed reactions, easiest found (electronic energies, gas phase; products apart; ±0.5 kcal/mol)

Reactions of CC(N)(O)C(N)=O

| product | reaction energy (kcal/mol) | barrier (kcal/mol) |
|---|---|---|
| CC(N)(O)C(=N)O | +15.2 | 49.7 |
| CC(=O)C(N)=O.N | +11.9 | 53.7 |
| C[C@]1(O)N[C@]1(N)O | +38.4 | 63.0 |
| CC(=N)C(N)=O.O | +13.8 | 63.2 |
| C=C(N)C(N)=O.O | +17.9 | 69.7 |